Computed activation energies (electronic energies, gas phase; closed-shell steps only; from a machine-learned potential)

Start: CCNC(=O)NOC(C)=O
- CC[NH2+]/C([O-])=N/OC(C)=O: barrier 46.1 ± 0.7 kcal/mol
- CC(=O)ON.CCN=C=O: barrier 51.0 ± 0.7 kcal/mol
- C=C1ONC(O)(NCC)O1: barrier 63.9 ± 0.7 kcal/mol

Start: CC(=O)[C@@H](C)[BH2-][O+]1[C@H](F)[C@@H]1CCl
- CC(=O)[C@@H](C)BO[C@H](F)CCCl: barrier 40.0 ± 0.8 kcal/mol
- BO[C@H](F)[C@H](CCl)[C@H](C)C(C)=O: barrier 47.2 ± 0.9 kcal/mol

Start: COCNC(=O)NCCO
- COCNC1(O)NCCO1: barrier 46.1 ± 0.7 kcal/mol
- COC/N=C(\[O-])[NH2+]CCO: barrier 51.9 ± 0.7 kcal/mol
- COC/N=C(/O)NCCO: barrier 52.0 ± 0.7 kcal/mol
- COC[NH2+]/C([O-])=N/CCO: barrier 53.8 ± 0.7 kcal/mol
- C=NC(=O)NCCO.CO: barrier 55.8 ± 0.7 kcal/mol
- C=CNC(=O)NCOC.O: barrier 76.7 ± 0.7 kcal/mol
- C=O.CNC(=O)NCCO: barrier 77.7 ± 0.7 kcal/mol

Start: O=C(NBr)NCCl
- C=[NH+]C(=O)NBr.[Cl-]: barrier 32.0 ± 0.5 kcal/mol
- O/C(=N/Br)NCCl: barrier 38.2 ± 0.5 kcal/mol
- O/C(=N/CCl)NBr: barrier 45.4 ± 0.5 kcal/mol
- [O-]/C(=N\Br)[NH2+]CCl: barrier 46.0 ± 0.5 kcal/mol
- NBr.O=C=NCCl: barrier 46.8 ± 0.5 kcal/mol

Start: CS(=O)CC(F)(F)F
- C[S+](O)[CH-]C(F)(F)F: barrier 45.6 ± 0.6 kcal/mol
- [CH2-][S+](O)CC(F)(F)F: barrier 50.7 ± 0.6 kcal/mol
- CS(=O)C=C(F)F.F: barrier 72.3 ± 0.6 kcal/mol
- CS(=O)C(F)(F)CF: barrier 89.9 ± 0.6 kcal/mol
- [CH2-][S+](C)OC(F)(F)F: barrier 90.5 ± 0.6 kcal/mol

Start: CSC1(S)CCOC1
- CS.S=C1CCOC1: barrier 38.2 ± 0.6 kcal/mol
- COCCC(=S)SC: barrier 73.2 ± 0.6 kcal/mol
- CCOCC(=S)SC: barrier 74.4 ± 0.6 kcal/mol
- C=CC(S)(CO)SC: barrier 83.2 ± 0.6 kcal/mol

Start: C#CN(C)C(=O)O
- C=C=NC.O=C=O: barrier 39.5 ± 0.5 kcal/mol
- C#CNC.O=C=O: barrier 45.1 ± 0.5 kcal/mol
- CC=C=NC(=O)O: barrier 86.2 ± 0.5 kcal/mol

Start: C/C=C(/O)[C@@H]1CO[C@H](O)C1
- C/C=C(/O)C(CO)CC=O: barrier 52.1 ± 0.4 kcal/mol
- CCC(=O)[C@@H]1CO[C@H](O)C1: barrier 59.5 ± 0.4 kcal/mol
- C/C=C(/O)C1C=COC1.O: barrier 70.3 ± 0.4 kcal/mol
- C/C=C(/O)C(C)COC=O: barrier 83.4 ± 0.4 kcal/mol
- CC#C[C@@H]1CO[C@H](O)C1.O: barrier 86.3 ± 0.4 kcal/mol
- C/C=C(/O)C(/C=C/O)CO: barrier 87.3 ± 0.4 kcal/mol
- CC=C=O.OC1CCCO1: barrier 97.6 ± 0.4 kcal/mol